Computed reactions, easiest found (gas phase, no zero-point energy; products apart; closed-shell steps only; machine-learned potential)

# C/N=C(\CC=O)C(C)O
* C/N=C1\C[C@@H](O)O[C@H]1C, barrier 1.58 ± 0.03 eV   ΔE = -0.35 ± 0.03 eV
* C=N[C@@]1([C@H](C)O)CCO1, barrier 3.11 ± 0.03 eV   ΔE = +0.71 ± 0.03 eV
* C=C/C(CC=O)=N/C.O, barrier 3.11 ± 0.03 eV   ΔE = +0.68 ± 0.03 eV
* C=N/C(=C/C)CC=O.O, barrier 3.75 ± 0.03 eV   ΔE = +0.67 ± 0.03 eV
* C/N=C\CC=O.CC=O, barrier 4.14 ± 0.03 eV   ΔE = +0.90 ± 0.03 eV

* * *

# CC(=O)NC/C=[NH+]\[BH2-]O
* C[C@@H]1NC[C@@H](NBO)O1, barrier 1.01 ± 0.03 eV   ΔE = -0.99 ± 0.03 eV
* CC(=O)NCCNBO, barrier 1.38 ± 0.03 eV   ΔE = -1.63 ± 0.03 eV
* C=C=[NH+][BH2-]O.CC(=N)O, barrier 3.44 ± 0.03 eV   ΔE = +2.14 ± 0.03 eV
* C.O=C=NC/C=[NH+]\[BH2-]O, barrier 3.99 ± 0.03 eV   ΔE = +0.98 ± 0.03 eV

* * *

# CC/C(=C/C(C)(C)C)CN
* CCC1(CC(C)(C)C)CN1, barrier 3.33 ± 0.03 eV   ΔE = +0.29 ± 0.03 eV
* C=N.CC/C=C/C(C)(C)C, barrier 3.47 ± 0.09 eV   ΔE = +0.82 ± 0.03 eV

* * *

# C=C(Br)C(O)(CC)C(C)C
* C/C(Br)=C(/O)C(C)C.C=C, barrier 2.50 ± 0.03 eV   ΔE = +0.73 ± 0.03 eV
* Br.C#CC(O)(CC)C(C)C, barrier 2.61 ± 0.03 eV   ΔE = +1.30 ± 0.03 eV
* C=C(Br)C(CC)=C(C)C.O, barrier 3.16 ± 0.03 eV   ΔE = +0.38 ± 0.03 eV
* C=C(Br)/C(=C/C)C(C)C.O, barrier 3.17 ± 0.03 eV   ΔE = +0.52 ± 0.03 eV
* C=CBr.CCC(=O)C(C)C, barrier 3.55 ± 0.03 eV   ΔE = +0.39 ± 0.03 eV
* C=C(Br)C(=O)C(C)C.CC, barrier 3.73 ± 0.03 eV   ΔE = +0.34 ± 0.03 eV
* CC[C@@]1(O)[C@@H](C)CC[C@@H]1Br, barrier 4.45 ± 0.03 eV   ΔE = -0.96 ± 0.03 eV

* * *

# NC[C@@H]1PC[C@@H]1O
* C=CPCC=O.N, barrier 2.29 ± 0.02 eV   ΔE = +0.54 ± 0.02 eV
* C=CO.NCC=P, barrier 2.94 ± 0.09 eV   ΔE = +1.37 ± 0.02 eV
* NCC1C=CP1.O, barrier 3.26 ± 0.02 eV   ΔE = +0.84 ± 0.02 eV
* CPC(C=O)CN, barrier 3.51 ± 0.02 eV   ΔE = -0.23 ± 0.02 eV
* NCCPCC=O, barrier 3.57 ± 0.02 eV   ΔE = -0.19 ± 0.02 eV

* * *

# C[C@@H](N)O[C@@H](Cl)C=O
* C[C@H]1N[C@@H](O)[C@H](Cl)O1, barrier 1.21 ± 0.03 eV   ΔE = -0.50 ± 0.02 eV
* C[C@H]1N[C@H](O)[C@H](Cl)O1, barrier 1.46 ± 0.02 eV   ΔE = -0.45 ± 0.02 eV
* CC(N)=O.O/C=C/Cl, barrier 2.60 ± 0.02 eV   ΔE = -0.09 ± 0.02 eV
* C[C@@H](N)O[C@H]1[C]O1.Cl, barrier 3.04 ± 0.02 eV   ΔE = +3.08 ± 0.03 eV

* * *

# CCCCC(C)=C=CCl
* CC[C@@H]1C[C@]1(C)/C=C/Cl, barrier 2.30 ± 0.09 eV   ΔE = -0.30 ± 0.03 eV
* C#C/C(C)=C/CCC.Cl, barrier 2.31 ± 0.03 eV   ΔE = +0.69 ± 0.03 eV
* C#CC(=C)CCCC.Cl, barrier 2.33 ± 0.03 eV   ΔE = +0.74 ± 0.03 eV
* C=CCC.CC#CCCl, barrier 2.47 ± 0.03 eV   ΔE = +1.09 ± 0.03 eV
* CC1(/C=C/Cl)CCCC1, barrier 3.85 ± 0.03 eV   ΔE = -1.11 ± 0.03 eV

* * *

# C=C=C(NC(N)O)N(C)O
* C=C/C(NC(N)O)=[N+](/C)[O-], barrier 0.84 ± 0.03 eV   ΔE = -0.86 ± 0.03 eV
* C=CC(=N)N(C)O.N=CO, barrier 1.53 ± 0.03 eV   ΔE = -0.58 ± 0.03 eV
* C=C=C(N)N(C)O.NC=O, barrier 1.96 ± 0.03 eV   ΔE = +0.01 ± 0.03 eV
* C=C=C(NC=O)N(C)O.N, barrier 2.09 ± 0.03 eV   ΔE = -0.04 ± 0.03 eV
* C=C=C(/N=C/N)N(C)O.O, barrier 2.22 ± 0.03 eV   ΔE = +0.24 ± 0.03 eV
* C=C=C(NC=N)N(C)O.O, barrier 2.37 ± 0.03 eV   ΔE = +0.33 ± 0.03 eV